Calculated start, saddle point and product (electronic energies, gas phase; ±0.6 kcal/mol)

C[C@H](O)/C=C/[C@H](N)S → C[C@H](O)/C=C/[C@H]([NH3+])[S-] ([1,3] hydrogen shift)

Start (Å)
C -1.67 1.68 -1.33
C -1.56 0.81 -0.09
O -1.44 1.60 1.08
C -0.38 -0.11 -0.18
C 0.64 -0.11 0.67
C 1.83 -1.02 0.56
N 1.90 -1.91 -0.58
S 1.86 -2.01 2.10
H -0.79 2.30 -1.43
H -2.55 2.32 -1.27
H -1.77 1.06 -2.23
H -2.47 0.19 -0.01
H -2.17 2.22 1.10
H -0.40 -0.80 -1.01
H 0.64 0.58 1.50
H 2.73 -0.41 0.56
H 1.12 -2.56 -0.55
H 1.84 -1.38 -1.44
H 3.03 -2.60 1.84

Saddle point (Å), 32.8 kcal/mol above the start
C -1.70 1.70 -1.28
C -1.59 0.70 -0.14
O -1.63 1.36 1.12
C -0.30 -0.07 -0.22
C 0.66 -0.02 0.70
C 1.94 -0.79 0.66
N 1.88 -2.04 -0.19
S 2.42 -1.58 2.23
H -0.89 2.43 -1.21
H -2.65 2.22 -1.24
H -1.63 1.20 -2.25
H -2.41 -0.01 -0.21
H -2.46 1.85 1.16
H -0.20 -0.67 -1.12
H 0.53 0.60 1.58
H 2.75 -0.16 0.27
H 0.92 -2.29 -0.41
H 2.45 -2.01 -1.03
H 2.30 -2.59 0.87

Product (Å), +22.5 kcal/mol from the start
C -1.76 1.36 -1.47
C -1.54 0.74 -0.10
O -1.43 1.74 0.90
C -0.30 -0.10 -0.07
C 0.67 0.03 0.84
C 1.90 -0.80 0.97
N 1.96 -1.79 -0.20
S 1.96 -1.82 2.42
H -0.92 2.01 -1.71
H -2.67 1.95 -1.48
H -1.84 0.59 -2.24
H -2.40 0.09 0.14
H -2.25 2.23 0.93
H -0.27 -0.86 -0.84
H 0.58 0.79 1.60
H 2.79 -0.18 0.84
H 1.18 -2.43 -0.05
H 1.93 -1.38 -1.14
H 2.81 -2.34 -0.05

Changing bonds at start, saddle and product (Å; atoms numbered as listed): S8-H19 1.34, 1.69, 2.67; N7-H19 2.76, 1.26, 1.02


CC1=C[C@H](C)C[C@@H]1Cl → CC1=CC(C)C=C1.Cl (loss of hydrogen chloride)

Start (Å)
C 1.95 1.47 -0.90
C 0.91 0.49 -0.48
C -0.31 0.29 -1.00
C -1.11 -0.74 -0.25
C -2.25 -0.10 0.54
C -0.04 -1.41 0.63
C 1.12 -0.42 0.70
Cl 1.08 0.57 2.23
H 1.60 2.07 -1.74
H 2.87 0.96 -1.19
H 2.19 2.14 -0.07
H -0.70 0.85 -1.83
H -1.54 -1.47 -0.95
H -2.81 -0.87 1.08
H -1.85 0.61 1.27
H -2.94 0.43 -0.11
H -0.41 -1.69 1.61
H 0.32 -2.31 0.14
H 2.09 -0.89 0.72

Saddle point (Å), 45.0 kcal/mol above the start
C 2.46 0.04 -0.99
C 1.21 0.13 -0.17
C 0.47 -0.89 0.35
C -0.78 -0.42 0.99
C -2.02 -1.18 0.51
C -0.78 1.07 0.65
C 0.51 1.33 0.09
Cl -1.00 1.17 -2.32
H 3.21 0.75 -0.65
H 2.21 0.27 -2.02
H 2.89 -0.96 -0.94
H 0.72 -1.94 0.25
H -0.69 -0.54 2.08
H -2.91 -0.79 1.00
H -1.94 -2.24 0.75
H -2.13 -1.07 -0.56
H -1.30 1.16 -0.40
H -1.22 1.79 1.32
H 0.87 2.32 -0.16

Product (Å), +12.6 kcal/mol from the start
C 2.46 0.05 -0.94
C 1.20 0.10 -0.14
C 0.53 -0.93 0.42
C -0.70 -0.43 1.13
C -2.00 -1.09 0.67
C -0.63 1.05 0.88
C 0.47 1.34 0.16
Cl -1.53 0.94 -2.74
H 3.25 0.64 -0.46
H 2.30 0.48 -1.93
H 2.81 -0.97 -1.06
H 0.81 -1.97 0.37
H -0.58 -0.61 2.21
H -2.85 -0.66 1.19
H -1.98 -2.16 0.87
H -2.14 -0.95 -0.40
H -1.07 1.08 -1.54
H -1.36 1.75 1.25
H 0.79 2.32 -0.15

Bond lengths, start to saddle to product (Å; atoms in order): C6-H17 1.09, 1.18, 2.46; C7-Cl8 1.82, 2.85, 3.55; Cl8-H17 2.77, 1.95, 1.29


C[O-].c1ccoc1 → CO.[c-]1ccco1 (hydrogen transfer between molecules)

Start (Å)
C -0.70 0.02 1.41
C 0.14 -0.05 2.57
C 1.37 0.31 2.14
O 1.36 0.59 0.81
C 0.07 0.41 0.36
H -1.76 -0.20 1.35
H -0.13 -0.32 3.57
H 2.32 0.42 2.64
H -0.12 0.62 -0.73
C -0.58 -0.41 -2.86
O -0.51 0.84 -2.34
H -1.57 -0.67 -3.31
H 0.17 -0.63 -3.66
H -0.41 -1.23 -2.10

Saddle point (Å), 3.1 kcal/mol above the start
C -0.71 0.01 1.38
C 0.13 -0.05 2.54
C 1.36 0.31 2.11
O 1.34 0.58 0.78
C 0.05 0.40 0.30
H -1.77 -0.21 1.33
H -0.14 -0.32 3.55
H 2.31 0.41 2.61
H -0.21 0.67 -1.05
C -0.54 -0.44 -2.76
O -0.47 0.83 -2.22
H -1.53 -0.66 -3.20
H 0.20 -0.61 -3.55
H -0.37 -1.22 -1.99

Product (Å), +1.9 kcal/mol from the start
C -0.69 -0.02 1.45
C 0.14 -0.08 2.62
C 1.38 0.28 2.20
O 1.37 0.55 0.87
C 0.06 0.37 0.36
H -1.75 -0.24 1.42
H -0.13 -0.35 3.63
H 2.33 0.38 2.71
H -0.26 0.74 -1.30
C -0.56 -0.42 -2.84
O -0.48 0.86 -2.30
H -1.55 -0.61 -3.28
H 0.19 -0.58 -3.63
H -0.39 -1.18 -2.07

Changing bonds at start, saddle and product (Å; atoms numbered as listed): C5-H9 1.13, 1.39, 1.73; H9-O11 1.67, 1.21, 1.03